Calculated reactions (gas phase, no zero-point energy; products apart)

CC(=O)[C:3](N=[C:2]=C[NH:1]C)=[O:4]>>CC(=O)[C:3]1([OH:4])N=[C:2]1/C=[N:1]/C
broken N1–H5; formed C2–C3, O4–H5
energy change +5 ± 1 kcal/mol   barrier 38 ± 1 kcal/mol

CC(=O)C(=O)N=[C:2]=C[NH:1]C>>CC(=O)C(=O)/N=[CH:2]/C=[N:1]/C
broken N1–H3; formed C2–H3
energy change -19 ± 1 kcal/mol   barrier 46 ± 1 kcal/mol

CNC=C=NC(=O)C([CH3:1])=[O:2]>>CNC=C=NC(=O)C(=[CH2:1])[OH:2]
broken C1–H3; formed O2–H3
energy change +4 ± 1 kcal/mol   barrier 73 ± 1 kcal/mol

C[C@@]1(CP)[C:2](C)([CH3:1])[C@@:3]1(C)N=[O:4]>>CC(CP)([C:2](C)=[CH2:1])/[C:3](C)=N/[OH:4]
broken C1–H5, C2–C3; formed O4–H5
energy change -20 ± 1 kcal/mol   barrier 47 ± 1 kcal/mol

C[C:1]1(C)[C@@:2](C)(CP)[C@:3]1(C)[N:4]=O>>C[C:1](C)(/[C:3](C)=[C:2](\C)CP)[N:4]=O
broken C1–C2, C3–N4; formed C1–N4
energy change -3 ± 1 kcal/mol   barrier 61 ± 2 kcal/mol

CC[C@H:1]([SiH3:2])[C@H:3](C)[F:4]>>CC/[CH:1]=[CH:3]/C.[SiH3:2][F:4]
broken C1–Si2, C3–F4; formed Si2–F4
energy change -19 ± 1 kcal/mol   barrier 32 ± 1 kcal/mol

CC[C@H:1]([SiH3])[C@H:2](C)[F:3]>>CC/[C:1]([SiH3])=[CH:2]\C.[FH:3]
broken C1–H4, C2–F3; formed F3–H4
energy change +13 ± 1 kcal/mol   barrier 57 ± 1 kcal/mol

CC[C@H]([SiH3])[C@H:1]([CH3:2])[F:3]>>CCC([SiH3])[CH:1]=[CH2:2].[FH:3]
broken C1–F3, C2–H4; formed F3–H4
energy change +15 ± 1 kcal/mol   barrier 57 ± 1 kcal/mol

C=C[C:1]1(SC)C(=C)[O:2]1>>C=C/[C:1](=[S+]\C)C(=C)[O-:2]
broken C1–O2
energy change +7 ± 2 kcal/mol   barrier 15 ± 2 kcal/mol

CS[C:2]1(C=[CH2:1])C(=[CH2:4])[O:3]1>>CS[C:2]1=C[CH2:1][CH2:4]C1=[O:3]
broken C2–O3; formed C1–C4
energy change -56 ± 1 kcal/mol   barrier 55 ± 1 kcal/mol

C=[C:3]1O[C:2]1(C=[CH2:1])SC>>C=[C:3]1O[C:2](SC)=C[CH2:1]1
broken C2–C3; formed C1–C3
energy change -32 ± 1 kcal/mol   barrier 56 ± 2 kcal/mol